Loss of formic acid, calculated barrier and reaction energy (gas phase, electronic energies; products apart; closed-shell steps only; from a machine-learned potential, ±0.5 kcal/mol)

barrier, reaction energy in kcal/mol
C[C@@H]1C[C@@]1(C)OC=O | C=C1CC1C.O=CO | 57.1 | 27.2
C[C@@H]1C[C@@]1(C)OC=O | CC1=CC1C.O=CO | 61.2 | 38.5
CNC(N)(Cl)OC=O | C/N=C(\N)Cl.O=CO | 14.4 | 8.3
CNC(N)(Cl)OC=O | C/N=C(/N)Cl.O=CO | 11.6 | 4.8
C[C@@H]1C[C@@]1(C)OC=O | CC1=C(C)C1.O=CO | 61.6 | 35.6
CNC(N)(Cl)OC=O | CNC(=N)Cl.O=CO | 13.1 | 3.9